Computed reactions and their energies (gas phase, electronic energies; reactants and products apart; closed-shell steps only; machine-learned potential)

Reactions of C/C=N/N1CS1.C1=CNN1
→ CCN(C1C=NN1)N1CS1: energy change -15.9 ± 0.7 kcal/mol


Reactions of C[C@H](O)[C@H](S)C(=S)Cl
→ CC=O.S/C=C(\S)Cl: energy change +20.3 ± 0.6 kcal/mol
→ CC=O.S/C=C(/S)Cl: energy change +20.3 ± 0.6 kcal/mol
→ C[C@@H]1OC(=S)[C@H]1S.Cl: energy change +11.6 ± 0.6 kcal/mol
→ CC(O)C(S)=C=S.Cl: energy change +20.7 ± 0.6 kcal/mol
→ CC(O)/C(S)=C(\S)Cl: energy change +2.6 ± 0.6 kcal/mol
→ C=CC(S)C(=S)Cl.O: energy change +17.3 ± 0.6 kcal/mol


Reactions of C=CC(CC)P(C)S
→ C/C=C/CC.CP=S: energy change +17.9 ± 0.6 kcal/mol
→ CC/C=C\CP(C)S: energy change -0.9 ± 0.6 kcal/mol
→ C/C=C/CC.C=PS: energy change +26.5 ± 0.6 kcal/mol
→ C/C=C\P(C)S.C=C: energy change +26.0 ± 0.6 kcal/mol
→ C=C/C=C/C.CPS: energy change +24.6 ± 0.6 kcal/mol


Reactions of CC(S)(Br)SNN
→ C[C-](SNN)[SH+]Br: energy change +20.9 ± 0.5 kcal/mol
→ Br.CC(=S)S.N=N: energy change +21.5 ± 0.6 kcal/mol


Reactions of CC[C@]1(OC)O[C@@H]1NC
→ CCC(O)(/C=N/C)OC: energy change -17.4 ± 0.6 kcal/mol
→ CCC(O)([C]NC)OC: energy change +15.9 ± 0.6 kcal/mol


Reactions of O=C1CC2(CC2)O1
→ C=C1CC1.O=C=O: energy change -3.9 ± 0.3 kcal/mol
→ C=C=O.O=C1CC1: energy change +39.4 ± 0.3 kcal/mol
→ C=C.C=C=O.[C-]#[O+]: energy change +22.1 ± 0.3 kcal/mol
→ O=C=CC1(O)CC1: energy change +13.0 ± 0.3 kcal/mol
→ OC1=CC2(CC2)O1: energy change +33.3 ± 0.3 kcal/mol


Reactions of C=CB(O)[OH+][BH2-]C
→ CBO.CCB=O: energy change -15.4 ± 0.5 kcal/mol


Reactions of COCC(=C=CO)C(C)C
→ C=C(/C=C\O)C(C)C.C=O: energy change -5.5 ± 0.4 kcal/mol
→ C=C(/C=C/O)C(C)C.C=O: energy change -7.1 ± 0.4 kcal/mol
→ COC/C(=C/C=O)C(C)C: energy change -22.5 ± 0.4 kcal/mol
→ C#C/C(=C/OC)C(C)C.O: energy change +7.4 ± 0.4 kcal/mol
→ CC(C)C#CC=O.COC: energy change +16.4 ± 0.4 kcal/mol
→ C/C=C(COC)\C(C)=C\O: energy change -15.3 ± 0.4 kcal/mol


Reactions of C=CCOCCl
→ C=CC.O=CCl: energy change -0.1 ± 0.4 kcal/mol
→ C=CCCl.C=O: energy change +12.9 ± 0.4 kcal/mol


Reactions of C=CC(N)CC(=O)C(=C)O
→ N[C@H]1CC(=O)[C@@]2(O)CC[C@@H]12: energy change -7.8 ± 0.7 kcal/mol
→ NC1CCCC(=O)C(=O)C1: energy change -16.3 ± 0.7 kcal/mol
→ C=CC1CC(O)=C(O)CN1: energy change +3.8 ± 0.7 kcal/mol


Reactions of C/C(=C\Cl)C(=S)C(C)S
→ C/C(=C\Cl)[C@]1(S)S[C@H]1C: energy change +0.7 ± 0.6 kcal/mol
→ CC(=C=S)CCl.CC=S: energy change +28.0 ± 0.6 kcal/mol
→ C/C(CCl)=C1\SC1(C)S: energy change +4.7 ± 0.6 kcal/mol
→ C[C@H]1S[C@@](C)(CCl)C1=S: energy change -6.2 ± 0.6 kcal/mol
→ C/C(S)=C(S)\C(C)=C\Cl: energy change 0.0 ± 0.6 kcal/mol
→ C=CS.CC(=C=S)CCl: energy change +30.7 ± 0.6 kcal/mol


Reactions of CC1(C#N)CCOC1
→ C=CC(C)(C#N)CO: energy change +9.7 ± 0.6 kcal/mol
→ C=COCC(C)=C=N: energy change +41.4 ± 0.6 kcal/mol
→ CC(C)(C#N)CC=O: energy change -3.1 ± 0.6 kcal/mol
→ CCC(C)(C#N)C=O: energy change -1.7 ± 0.6 kcal/mol
→ C[C@]12CO[C@H](C1)C2=N: energy change +31.9 ± 0.6 kcal/mol
→ C[C@]12CCO[C@H]1C2=N: energy change +38.9 ± 0.6 kcal/mol
→ N=C1CC12CCOC2: energy change +40.0 ± 0.6 kcal/mol